Substituent effects on [R]c1ccc(Br)[nH]1 ([1,5] hydrogen shift), calculated (gas phase, electronic energies; lowest routes found; machine-learned potential, ±0.6 kcal/mol)

R = methoxycarbonyl: COC(=O)c1ccc(Br)[nH]1 → COC(=O)C1C=CC(Br)=N1

| R | barrier (kcal/mol) | reaction energy (kcal/mol) |
|---|---|---|
| trifluoromethyl | 50.1 | 11.5 |
| methoxycarbonyl | 54.2 | 20.9 |
| amino | 50.2 | 11.8 |
| methoxymethyl | 49.8 | 12.0 |
| H | 48.0 | 11.1 |